Calculated relative energies of isomers, kcal/mol (gas phase, electronic energies; best shapes found)

| isomer | energy |
|---|---|
| CC1=CC[SiH2]O1 | 0.0 |
| CC1C=C[SiH2]O1 | 3.0 ± 0.4 |
| CC(=O)/C=C\[SiH3] | 35.0 ± 0.4 |
| C/C(O)=C/C=[SiH2] | 60.3 ± 0.4 |

| isomer | energy |
|---|---|
| CC1=NCC(=O)C1=S | 0.0 |
| C[C@]12N=CC(=O)[C@H]1S2 | 3.0 ± 0.6 |
| CC1=NC=C(O)C1=S | 8.0 ± 0.6 |
| CC1=C([S-])C(=O)C=[NH+]1 | 16.8 ± 2.1 |
| CC1=N[C@H]2O[C@H]2C1=S | 23.8 ± 0.6 |
| C=C1[N-]CC(=O)C1=[SH+] | 44.9 ± 2.2 |
| C=C1C(=S)C2(O)CN12 | 46.6 ± 0.6 |

| isomer | energy |
|---|---|
| O=C1C[C@H](F)[C@@H](F)C1 | 0.0 |
| O=C(/C=C\F)CCF | 21.1 ± 0.6 |
| O=C1C[C@H](F)[C@H]1CF | 22.3 ± 0.6 |
| OC(/C=C\F)=C/CF | 30.8 ± 0.6 |
| FCCC1=CC(F)O1 | 41.5 ± 0.6 |
| OC(=C=CF)CCF | 46.5 ± 0.6 |

| isomer | energy |
|---|---|
| N[C@]12CB[C@H](CC1)[C@@H]2S | 0.0 |
| BCC1(N)CCCC1=S | 18.1 ± 0.6 |
| BCC1(N)CCC=C1S | 19.1 ± 0.6 |

| isomer | energy |
|---|---|
| C=C1C[C@H](O)C[C@@]1(O)C#N | 0.0 |
| CC1(C)OC=CC1(O)C#N | 1.1 ± 0.7 |
| C=C(C)C(O)(C#N)CC=O | 7.0 ± 0.7 |
| C=C1COCCC1(O)C#N | 7.2 ± 0.7 |

| isomer | energy |
|---|---|
| CC1CC=C(/C=C/F)O1 | 0.0 |
| OC1(/C=C/F)CC=CC1 | 1.3 ± 0.6 |
| C=CCCC(=O)/C=C/F | 5.0 ± 0.6 |
| C=CC/C=C(O)/C=C/F | 12.7 ± 0.6 |
| CC1CCC(=C=CF)O1 | 19.0 ± 0.6 |
| C=CCOC(=C)/C=C/F | 23.7 ± 0.6 |
| C=CCCC(O)=C=CF | 31.8 ± 0.6 |

| isomer | energy |
|---|---|
| O/N=C/C=C(/Cl)C/C=N/O | 0.0 |
| ON1[C@@H]2C[C@]3(Cl)C[C@H]1N2O3 | 4.7 ± 0.7 |
| O=N[C@H]1C[C@H](Cl)C=CN1O | 9.4 ± 0.7 |
| ON1[C@@H]2C=C(Cl)C[C@H]1N2O | 18.8 ± 0.7 |

| isomer | energy |
|---|---|
| C/C(CN)=N\CO | 0.0 |
| C/C(=C\N)NCO | 1.5 ± 0.5 |
| CC1(NCO)CN1 | 10.8 ± 0.5 |

| isomer | energy |
|---|---|
| CS(=O)(=O)CC(O)C#N | 0.0 |
| CS(=O)(=O)CC(=O)C=N | 5.5 ± 0.6 |
| C=S1(=O)CC(O)C(=N)O1 | 43.3 ± 0.6 |
| CS(=O)(O)=CC(O)C#N | 44.4 ± 0.6 |
| C=S(=O)(O)CC(O)C#N | 47.5 ± 0.6 |

| isomer | energy |
|---|---|
| C[C@H]1CC[C@@](C#N)(C(F)F)O1 | 0.0 |
| N#CC1(C(F)F)CCCCO1 | 0.1 ± 0.8 |
| C=CCCC(O)(C#N)C(F)F | 13.9 ± 0.8 |